Easiest reactions found, calculated (gas phase, electronic energies; relative to separate molecules; products apart, ions in contact; closed-shell steps only; machine-learned potential)

CCCCON1CC1

| product | barrier (kcal/mol) | reaction energy (kcal/mol) |
|---|---|---|
| C=CNOCCCC | 55.9 ± 0.6 | -11.6 ± 0.6 |
| C1=NC1.CCCCO | 66.4 ± 0.6 | -5.0 ± 0.6 |

* * *

COC(=O)C1C=C(N)O1

| product | barrier (kcal/mol) | reaction energy (kcal/mol) |
|---|---|---|
| COC(=O)/C=C/C(N)=O | 22.0 ± 0.6 | -41.6 ± 0.6 |
| C#CN.COC(=O)C=O | 56.9 ± 0.6 | 28.9 ± 0.6 |
| CO/C(O)=C1/C=C(N)O1 | 76.1 ± 0.6 | 31.4 ± 0.7 |

* * *

C[C@H]1[C@@H](Cl)[C@](C)(N)S[Si@@H]1O

| product | barrier (kcal/mol) | reaction energy (kcal/mol) |
|---|---|---|
| CC(=N)[C@H](Cl)[C@H](C)[Si@@H](O)S | 31.3 ± 0.7 | 7.9 ± 0.7 |
| C.C[C@H]1[C@@H](Cl)C(=N)S[Si@@H]1O | 83.7 ± 2.1 | 13.4 ± 0.7 |

* * *

C=C=C=C=NO.CN1SC1(C)N

| product | barrier (kcal/mol) | reaction energy (kcal/mol) |
|---|---|---|
| C=C=C=C([N-]O)[N+]1(C)SC1(C)N | 19.2 ± 0.8 | 7.0 ± 0.8 |

* * *

C/C=C\C(=O)F

| product | barrier (kcal/mol) | reaction energy (kcal/mol) |
|---|---|---|
| C=C/C=C(\O)F | 42.0 ± 0.4 | 21.8 ± 0.4 |
| C=CC=C=O.F | 58.5 ± 0.5 | 30.6 ± 0.4 |
| CC=C=C=O.F | 64.2 ± 0.4 | 45.0 ± 0.4 |
| CC=C=C(O)F | 83.3 ± 0.4 | 42.2 ± 0.4 |

* * *

N[C@](C[SiH3])(C[C@H](O)Cl)OO

| product | barrier (kcal/mol) | reaction energy (kcal/mol) |
|---|---|---|
| Cl.NC(C[SiH3])(CC=O)OO | 32.3 ± 0.7 | 9.9 ± 0.7 |
| N=C(C[SiH3])CC(O)Cl.OO | 45.2 ± 0.7 | 13.3 ± 0.7 |
| [Cl-].[NH3+]C(/C=C\O)(C[SiH3])OO | 62.8 ± 0.7 | 29.3 ± 0.7 |

* * *

C[C@H](N)[C@](O)(Br)N(C)C

| product | barrier (kcal/mol) | reaction energy (kcal/mol) |
|---|---|---|
| Br.CC(N)C(=O)N(C)C | 3.2 ± 0.7 | 0.7 ± 0.7 |
| CC(N)C(=O)Br.CNC | 38.9 ± 0.6 | 12.3 ± 0.6 |

* * *

C=C(N)[C@H]1OC[C@H]1CC

| product | barrier (kcal/mol) | reaction energy (kcal/mol) |
|---|---|---|
| C/C=C/CO/C=C(/C)N | 49.0 ± 0.7 | -0.5 ± 0.6 |
| C=C(N)C=O.C=CCC | 61.2 ± 0.7 | 2.7 ± 0.6 |
| C=C(N)/C=C\CC.C=O | 61.8 ± 0.6 | 13.0 ± 0.6 |
| CC[C@@H]1CO[C@@H]1C(C)=N | 63.8 ± 0.6 | -3.5 ± 0.6 |
| C=C(N)C(O)C(=C)CC | 97.8 ± 0.6 | -8.3 ± 0.6 |